Isomers, calculated energies in kcal/mol (gas phase, no zero-point energy; best shapes found; from a machine-learned potential, ±0.6 kcal/mol)

isomer,energy
CC(CC(=S)Br)OCO,0.0
CC(/C=C(/S)Br)OCO,5.2
CC1C[C-](Br)[SH+]OCO1,44.4